Easiest reactions found, calculated (electronic energies, gas phase; reactants and products apart; closed-shell steps only)

From C/C(Cl)=C/CF.C=C(S)CBr

| product | barrier (kcal/mol) | reaction energy (kcal/mol) | kind |
|---|---|---|---|
| CC(Cl)(CCF)CC(=S)CBr | 26.2 ± 0.8 | -25.0 ± 0.8 | addition |
| C[C@@H](Cl)[C@H](CF)CC(=S)CBr | 26.6 ± 0.8 | -25.8 ± 0.8 | addition |
| C[C@@](Cl)(/C=C/F)[C@](C)(S)CBr | 38.9 ± 0.8 | -19.3 ± 0.8 | addition |

From C#COSC(S)(C=C=C)CO

| product | barrier (kcal/mol) | reaction energy (kcal/mol) | kind |
|---|---|---|---|
| C#COS.C=C=CC(=S)CO | 44.1 ± 0.8 | 23.0 ± 0.8 |  |
| C#CC.C#COSC(=S)CO | 44.9 ± 0.8 | 14.8 ± 0.8 |  |
| C=C=CC1(CO)SOC(=C)S1 | 55.5 ± 0.8 | -43.2 ± 0.8 |  |
| C#COSC1(S)C=C(C)OC1 | 60.0 ± 0.8 | -27.0 ± 0.8 |  |
| C#COSC1(S)COC(=C)C1 | 62.0 ± 0.8 | -23.2 ± 0.8 |  |

From C=C(C)C/C=C\SO

| product | barrier (kcal/mol) | reaction energy (kcal/mol) | kind |
|---|---|---|---|
| C=C(C)/C=C\C=S.O | 56.8 ± 0.6 | -2.1 ± 0.6 | loss of water |
| C=C(C)CC=C=S.O | 60.1 ± 0.6 | 3.8 ± 0.6 | loss of water |
| C#CC.C=CCSO | 71.9 ± 0.6 | 38.9 ± 0.6 |  |
| C=C(C)CCC=S=O | 72.4 ± 0.6 | -5.5 ± 0.6 | [1,4] hydrogen shift |

From CC1SC=NCP1O

| product | barrier (kcal/mol) | reaction energy (kcal/mol) | kind |
|---|---|---|---|
| C[C@@H]1S[C@@H]2NCP1O2 | 35.9 ± 0.6 | -0.3 ± 0.6 |  |
| C/C=P/O.C=NC=S | 46.9 ± 0.6 | 45.7 ± 0.6 | retro-[4+2] cycloaddition |
| C=CP(O)CNC=S | 57.1 ± 0.7 | 13.5 ± 0.6 |  |
| CC1P=CN=CS1.O | 60.4 ± 0.6 | 29.3 ± 0.6 | loss of water |
| [C-]#[N+]CP(O)C(C)S | 60.7 ± 0.6 | 22.5 ± 0.6 |  |
| CC1=PCN=CS1.O | 63.5 ± 0.6 | 28.1 ± 0.6 | loss of water |
| C=NCS/C(C)=P\O | 75.5 ± 0.6 | 22.9 ± 0.6 |  |

From CON(S)C(ON)ON=C=O

| product | barrier (kcal/mol) | reaction energy (kcal/mol) | kind |
|---|---|---|---|
| CO.NOC(N=S)ON=C=O | 38.5 ± 0.8 | 0.6 ± 2.1 | loss of methanol |
| CON(S)C(=O)ON.N#CO | 46.9 ± 0.8 | -35.8 ± 0.8 |  |

From CB1C/C1=C/Br.CC/C=N\SC

| product | barrier (kcal/mol) | reaction energy (kcal/mol) | kind |
|---|---|---|---|
| CC[C@@H](NSC)[C@@H](Br)C1=CB1C | 21.2 ± 0.8 | -38.1 ± 0.8 | addition |

From C=C=C(C)/C(F)=C/C

| product | barrier (kcal/mol) | reaction energy (kcal/mol) | kind |
|---|---|---|---|
| C=C1C(C)=C(F)C1C | 34.9 ± 0.6 | -5.3 ± 0.6 | ring closure (ring of 4) |
| C#C/C(C)=C(/F)CC | 52.0 ± 0.6 | 0.2 ± 0.6 | [1,5] hydrogen shift |
| C=CC1(F)C(C)=C1C | 60.9 ± 0.6 | 11.1 ± 0.6 |  |
| CC1=C(F)C(C)C=C1 | 70.3 ± 0.6 | -27.4 ± 0.6 |  |
| C=C/C(C)=C(/F)C=C | 71.9 ± 0.6 | -13.2 ± 0.6 | [1,5] hydrogen shift |

From C/N=C/CCl.FC1=C[C@@H]2O[C@H]12

| product | barrier (kcal/mol) | reaction energy (kcal/mol) | kind |
|---|---|---|---|
| C=N[C@@H](CCl)[C@@]1(F)C[C@@H]2O[C@@H]21 | 24.2 ± 0.8 | -41.9 ± 0.8 | addition |
| C=N[C@H](CCl)[C@H]1[C@H](F)[C@H]2O[C@H]21 | 36.4 ± 0.8 | -38.4 ± 0.8 | addition |
| CN[C@H](CCl)[C@@H]1C(F)=C2O[C@H]21 | 62.4 ± 0.9 | 38.2 ± 0.8 | addition |
| CN[C@@H](CCl)[C@@H]1C(F)=C2O[C@H]21 | 67.9 ± 0.8 | 36.9 ± 0.8 | addition |

From C[C@]1(C=O)[C@H](F)[C@@]1(C)N

| product | barrier (kcal/mol) | reaction energy (kcal/mol) | kind |
|---|---|---|---|
| C=C(N)C(F)/C(C)=C/O | 52.2 ± 0.6 | -3.2 ± 0.6 |  |
| CC(=C=O)C(C)(N)CF | 56.2 ± 0.7 | -5.8 ± 0.6 |  |

From O=C(F)C(O)F.O=C1C=C(Cl)C1

| product | barrier (kcal/mol) | reaction energy (kcal/mol) | kind |
|---|---|---|---|
| O=C1C=C(Cl)[C@@H]1[C@@](O)(F)[C@@H](O)F | 36.7 ± 0.8 | -13.8 ± 0.8 | addition |
| O=C(F)[C@@H](F)O[C@]1(O)C=C(Cl)C1 | 36.9 ± 0.8 | -2.3 ± 0.8 | addition |
| O=C1C=C(Cl)[C@@H]1O[C@H](F)[C@@H](O)F | 51.3 ± 0.8 | 2.0 ± 0.8 | addition |
| C=C(Cl)CC(=O)OC(F)C(=O)F | 53.7 ± 0.8 | -30.6 ± 0.8 |  |
| O[C@@H](F)[C@](O)(F)OC1=CC(Cl)=C1 | 54.5 ± 0.8 | 40.9 ± 0.8 | addition |

From O[C@@H]1[C@@H]2ON1S2

| product | barrier (kcal/mol) | reaction energy (kcal/mol) | kind |
|---|---|---|---|
| O=CC(O)N=S | 6.7 ± 0.4 | -56.8 ± 2.0 |  |

From C=NCN1OC[SiH]1O

| product | barrier (kcal/mol) | reaction energy (kcal/mol) | kind |
|---|---|---|---|
| C1NCN2OC[SiH]2O1 | 32.6 ± 0.6 | 0.1 ± 0.6 |  |
| C=N/C=N\[SiH](O)CO | 49.0 ± 2.1 | -45.9 ± 0.6 |  |
| C=N/C=N\OC[SiH2]O | 60.4 ± 0.6 | 10.8 ± 0.6 |  |
| C=NC[NH+]1O[CH-][SiH]1O | 77.3 ± 0.6 | 57.1 ± 0.6 | hydrogen shift |